Lowest calculated barriers found (electronic energies, gas phase; from a machine-learned potential)

From CC1=C2C(=N)C2(C)CC1=O
  CC1=C(C#[NH+])C(C)=C([O-])C1   barrier 0.52 ± 0.03 eV, ΔE = 0.07 ± 0.09 eV  (ring opening)
  C=C1C(=O)CC2(C)C(N)=C12   barrier 1.30 ± 0.03 eV, ΔE = -0.15 ± 0.03 eV  ([1,5] hydrogen shift)